Calculated reaction path (gas phase, no zero-point energy; from a machine-learned potential, ±0.5 kcal/mol)

C=C(C)/C(C)=C(/C)N=N → CC(=[N+]=[N-])C(C)=C(C)C ([1,6] hydrogen shift)

Start (Å)
C -1.334 -1.700 -0.985
C -0.758 -1.076 0.044
C -1.122 -1.376 1.470
C 0.360 -0.104 -0.168
C 1.610 -0.718 -0.733
C 0.270 1.182 0.213
C 1.343 2.225 0.214
N -0.939 1.688 0.801
N -1.983 1.642 0.124
H -2.107 -2.438 -0.827
H -1.052 -1.484 -2.007
H -1.885 -2.150 1.523
H -1.493 -0.482 1.973
H -0.243 -1.713 2.021
H 1.387 -1.178 -1.696
H 1.965 -1.516 -0.078
H 2.414 -0.001 -0.876
H 1.058 3.064 -0.420
H 2.297 1.840 -0.129
H 1.464 2.612 1.226
H -1.790 1.224 -0.807

Saddle point (Å), 17.6 kcal/mol above the start
C -1.735 -0.779 -0.820
C -0.662 -0.989 0.063
C -0.651 -2.185 0.975
C 0.381 -0.050 0.108
C 1.695 -0.401 0.755
C 0.152 1.254 -0.364
C 1.232 2.242 -0.694
N -1.057 1.821 -0.077
N -2.222 1.550 -0.005
H -2.515 -1.529 -0.867
H -1.489 -0.310 -1.770
H -1.555 -2.775 0.848
H -0.572 -1.896 2.025
H 0.201 -2.829 0.756
H 2.225 -1.166 0.186
H 1.540 -0.795 1.760
H 2.346 0.467 0.836
H 0.809 3.083 -1.242
H 1.990 1.771 -1.319
H 1.725 2.639 0.195
H -2.375 0.420 -0.465

Product (Å), -11.9 kcal/mol from the start
C -1.626 -0.871 -1.048
C -0.527 -1.035 -0.035
C -0.433 -2.422 0.531
C 0.283 -0.016 0.322
C 1.477 -0.156 1.229
C 0.046 1.363 -0.137
C 1.128 2.348 -0.478
N -1.177 1.802 -0.121
N -2.265 2.156 -0.111
H -1.739 -1.791 -1.621
H -1.424 -0.058 -1.741
H -1.421 -2.746 0.864
H 0.242 -2.507 1.376
H -0.116 -3.129 -0.238
H 1.710 -1.192 1.450
H 1.318 0.372 2.171
H 2.360 0.283 0.763
H 0.696 3.248 -0.911
H 1.817 1.922 -1.208
H 1.707 2.642 0.399
H -2.591 -0.668 -0.574

Bond lengths, start to saddle to product (Å; atoms in order): N9-H21 1.04, 1.23, 2.88; C1-H21 2.96, 1.41, 1.09


C#N.CC(=O)[O-] → CC(=O)O.[C-]#N (hydrogen transfer between molecules)

Start (Å)
C 2.214 0.121 -1.030
N 3.114 0.735 -1.425
H 1.318 -0.477 -0.637
C -0.886 0.669 0.571
C -0.912 -0.858 0.406
O -1.912 -1.468 0.807
O 0.127 -1.361 -0.131
H -1.843 1.034 0.936
H -0.643 1.148 -0.378
H -0.102 0.942 1.279

Saddle point (Å), 1.0 kcal/mol above the start
C 2.079 0.149 -0.978
N 2.935 0.844 -1.355
H 1.093 -0.615 -0.548
C -0.799 0.672 0.537
C -0.856 -0.844 0.385
O -1.845 -1.454 0.787
O 0.176 -1.391 -0.161
H -1.755 1.044 0.895
H -0.540 1.144 -0.409
H -0.015 0.937 1.247

Product (Å), -0.8 kcal/mol from the start
C 2.131 0.277 -0.926
N 2.926 1.073 -1.250
H 0.921 -0.786 -0.452
C -0.774 0.652 0.494
C -0.863 -0.853 0.370
O -1.839 -1.471 0.756
O 0.175 -1.452 -0.169
H -1.718 1.035 0.867
H -0.520 1.098 -0.464
H 0.036 0.913 1.173

Changing bonds at start, saddle and product (Å; atoms numbered as listed): C1-H3 1.15, 1.32, 1.68; H3-O7 1.57, 1.26, 1.04